Addition: 25 computed examples (gas phase, electronic energies; relative to separate molecules; closed-shell steps only)

(barrier, reaction energy; kcal/mol)
- CN1CC2=C(C1)OO2.OC1=C(S)CN1 → CN1C[C@H]2OO[C@@]2([C@]2(S)CN=C2O)C1: 5.9 ± 1.0, -73.8 ± 1.0
- C=[O+][O-].CC#N → C=C=NCOO: 19.8 ± 0.5, -22.8 ± 0.4
- BO.CP(C)CC#N → CP(C)C/C=N/BO: 20.6 ± 0.6, -27.2 ± 0.6
- C=P.N#CCC1CO1 → CPN=C=CC1CO1: 26.7 ± 0.6, -9.4 ± 0.6
- C#CC(=S)CO.C/C=C(\Cl)SC → C=C=C(CO)S[S+](C)[C-](Cl)C=C: 27.1 ± 0.9, 10.4 ± 0.8
- C=CN(C)C.N#CCC(F)F → CC(N=C=CC(F)F)N(C)C: 28.2 ± 0.8, 4.4 ± 0.8
- CCC/N=C\Cl.CPCC1=CC1 → CC/C=N\C(Cl)C1(CPC)CC1: 28.7 ± 0.8, -45.7 ± 0.8
- Cl.N#CCCC#N → N#CCCC(=N)Cl: 36.1 ± 0.5, -4.8 ± 0.5
- Br.N#CCCc1ccccc1 → N#CCCC1(Br)C=CC=CC1: 40.6 ± 0.8, 12.9 ± 0.9
- C=P.N#CCCN → C=PC(=N)CCN: 40.9 ± 0.5, -6.4 ± 0.5
- CP(C)C.N#CCO → C[PH](C)(C)N=C=CO: 41.2 ± 0.6, 39.1 ± 0.6
- C#N.CC#CCC#N → C=NC(C)=C=CC#N: 42.5 ± 0.6, -3.8 ± 0.6
- C#N.[CH2-][S+](C)C → C[S+](C)[CH-]C=N: 43.2 ± 0.4, -19.0 ± 0.4
- C=C(C)CC#N.CS → CSC(C)(C)CC#N: 44.0 ± 0.6, -23.9 ± 0.6
- C#N.N#CCC1CCC1 → N=CN=C=CC1CCC1: 46.0 ± 0.6, 19.2 ± 0.6
- CS.N#CCC(N)=O → CSC(=N)CC(N)=O: 49.9 ± 0.6, -10.7 ± 0.6
- C=CCC#N.c1ccncc1 → N#C/C=C/CC1C=CN=CC1: 51.0 ± 0.8, 7.0 ± 0.8
- C#N.CS(=O)CC#N → [CH2-][S+](CC#N)OC=N: 52.6 ± 0.6, 15.8 ± 0.6
- C=COC.N#CCCCl → COCCN=C=CCCl: 52.6 ± 0.7, 9.0 ± 0.6
- COC(=O)CC#N.P → COC(=O)CC(=N)P: 54.3 ± 0.6, -7.9 ± 0.6
- CC#N.S → C[C]NS: 59.6 ± 0.3, 48.5 ± 0.3
- C=CC(=C)OC.CCC#N → C/C=C(/CCCC#N)OC: 61.9 ± 2.1, -19.4 ± 0.7
- N#CC[SiH3].[SiH4] → N=C([SiH3])C[SiH3]: 66.9 ± 0.5, -6.8 ± 0.4
- CO.N#CCCc1ccccc1 → CO[C@H]1C=CC=C[C@@H]1CCC#N: 69.7 ± 0.8, 19.9 ± 0.9
- N#CCCF.c1ccncc1 → N#CC[C@H](F)[C@H]1C=CCN=C1: 74.6 ± 0.8, 8.4 ± 0.8